Calculated reactions, lowest barriers found (electronic energies, gas phase; relative to separate molecules; ±0.9 kcal/mol)

{"reactant": "NCO/C=C/S.S=c1nc(Cl)oo1", "reactions_kcal_mol": [{"product": "NCO[C@@H](C=S)[C@@]1(Cl)NC(=S)OO1", "barrier": 22.6, "reaction_energy": -22.5, "type": "addition"}, {"product": "NCO[C@@H](C=S)[C@]1(S)N=C(Cl)OO1", "barrier": 22.8, "reaction_energy": -7.3, "type": "addition"}, {"product": "S/C=C/OCNC1(S)N=C(Cl)OO1", "barrier": 26.3, "reaction_energy": -6.2, "type": "addition"}]}